Calculated reactions, lowest barriers found (gas phase, electronic energies; products apart; closed-shell steps only)

{
  "reactant": "CC[C@@H]1OC(=O)[C@@H]1NC",
  "reactions_ev": [
    {
      "product": "CC/C=C\\NC.O=C=O",
      "barrier": 1.74,
      "reaction_energy": -0.6,
      "error": 0.03,
      "type": "retro-[2+2] cycloaddition"
    },
    {
      "product": "CCC1OC(O)=C1NC",
      "barrier": 3.96,
      "reaction_energy": 1.4,
      "error": 0.03
    }
  ]
}

---

{
  "reactant": "C=C1SN1C(C)NC",
  "reactions_ev": [
    {
      "product": "CNC(C)/N=C1/CS1",
      "barrier": 1.15,
      "reaction_energy": -0.89,
      "error": 0.09,
      "type": "[1,3] shift of a group"
    },
    {
      "product": "CNC(C)N1CC1=S",
      "barrier": 1.34,
      "reaction_energy": -0.27,
      "error": 0.09,
      "type": "[1,3] shift of a group"
    },
    {
      "product": "C/C=N/C.CC1=NS1",
      "barrier": 1.4,
      "reaction_energy": 0.33,
      "error": 0.03
    },
    {
      "product": "C/C=N\\C.CC1=NS1",
      "barrier": 1.42,
      "reaction_energy": 0.48,
      "error": 0.03
    }
  ]
}

---

{
  "reactant": "COC1=COC1Br",
  "reactions_ev": [
    {
      "product": "CO/C(C=O)=C\\Br",
      "barrier": 1.06,
      "reaction_energy": -1.18,
      "error": 0.02,
      "type": "ring opening"
    },
    {
      "product": "CO[C@@H]1[C]O[C@@H]1Br",
      "barrier": 2.63,
      "reaction_energy": 1.69,
      "error": 0.02,
      "type": "[1,2] hydrogen shift"
    },
    {
      "product": "COC1C=[O+][C-]1Br",
      "barrier": 2.94,
      "reaction_energy": 1.94,
      "error": 0.09,
      "type": "[1,2] hydrogen shift"
    },
    {
      "product": "C#COC.O=CBr",
      "barrier": 3.09,
      "reaction_energy": 0.63,
      "error": 0.02,
      "type": "retro-[2+2] cycloaddition"
    }
  ]
}

---

{
  "reactant": "C=C1N=C[C@@H](N)[C@H]1C",
  "reactions_ev": [
    {
      "product": "C/C=C(C)/N=C\\C=N",
      "barrier": 2.59,
      "reaction_energy": 0.65,
      "error": 0.02
    },
    {
      "product": "CC1C/C1=N/C=C/N",
      "barrier": 3.07,
      "reaction_energy": 1.46,
      "error": 0.03,
      "type": "[1,5] shift of a group"
    },
    {
      "product": "C=C1N[C@H]2N[C@H]2[C@H]1C",
      "barrier": 3.12,
      "reaction_energy": 0.59,
      "error": 0.02
    },
    {
      "product": "CC1=N[C@H]2N[C@H]2[C@H]1C",
      "barrier": 3.41,
      "reaction_energy": 0.35,
      "error": 0.02
    },
    {
      "product": "C=C1N[C][C@@H](N)[C@H]1C",
      "barrier": 3.5,
      "reaction_energy": 1.44,
      "error": 0.02,
      "type": "[1,2] hydrogen shift"
    }
  ]
}